Loss of chloride, calculated (gas phase, electronic energies; relative to the pair in contact; products in contact; from a machine-learned potential, ±0.02 eV)

(reaction energy, barrier; eV)
C/N=C/Cl.[CH2-]C#N>>CC#N.[C-]#[N+]C.[Cl-]  -1.83  0.33
C/N=C\Cl.[C-]#N>>C#N.[C-]#[N+]C.[Cl-]  -0.77  0.41
C/N=C/CCl.[CH2-]C#N>>C=CN=C.CC#N.[Cl-]  -1.29  0.72
C/N=C\Cl.C=C[O-]>>C#N.C=COC.[Cl-]  -1.70  1.12
C/N=C\Cl.[C-]#N>>C#N.CC#N.[Cl-]  -2.19  1.36